Loss of formaldehyde: 10 computed examples (electronic energies, gas phase; closed-shell steps only)

barrier in kcal/mol
- CC/C=C(/N=O)OCO → C=O.CCCC(=O)N=O: 37.7 ± 2.1
- C=C(OC)N(CC)CO → C=O.CC/N=C(\C)OC: 43.7 ± 0.6
- C=N[C@](C)(OC)[C@H](C)CCN → C/N=C(/C)C(C)CCN.C=O: 45.5 ± 0.8
- COC(C#CN)CBr → C=O.NC=C=CCBr: 48.2 ± 0.6
- C=CCC(Cl)(C=C)OC → C=CC/C(Cl)=C/C.C=O: 50.7 ± 0.6
- CO/C(C#CCBr)=C(/C)CO → C=O.CC(=C=C=CCBr)CO: 53.6 ± 0.8
- C=CC/C=C/[OH+]COC → C=CC/C=C/[OH+]C.C=O: 55.5 ± 0.4
- CN=C=C(CNC)C(=O)OC → C=O.CN=C=C(C=O)CNC: 87.8 ± 0.8
- CB(CC(C)CO)N=N → C=O.CCCB(C)N=N: 91.2 ± 0.6
- CSC(C)OCCO → C=O.COC(C)SC: 108.3 ± 0.6